Easiest reactions found, calculated (electronic energies, gas phase; from a machine-learned potential, ±0.018 eV)

# O[C@H]1NC[C@@H]1P

| product | barrier (eV) | reaction energy (eV) |
|---|---|---|
| NCC(P)C=O | 1.71 | -0.53 |